Calculated relative energies of isomers, kcal/mol (gas phase, no zero-point energy; best shapes found)

C=C(C(=O)CS)C(C)=S < O=C(CS)C1=C(S)CC1 < C/C(C(=O)CS)=C1/CS1 < C=C(S)C(=C)C(=O)CS < C=C1C(=S)CC1(O)CS < C=C(C(C)=[SH+])/C([O-])=C/S
0.0, 3.0 ± 0.6, 3.2 ± 0.6, 4.5 ± 0.6, 13.5 ± 0.6, 36.4 ± 2.1

CC#CS[C@H]1O[C@@H](F)CCS1 < CC#CSCCC(F)OC=S < C/C=[C-]/[S+]=C1/OC(F)CCS1 < CC#C[S+]1[CH-]SCCC(F)O1
0.0, 4.6 ± 0.8, 33.6 ± 0.8, 49.8 ± 0.8

C[C@]1(S)SC[C@@H](S)[C@H]1O < CC(S)(C=O)SCCS < CC1([S-])[SH+]CC(S)C1O < CC1(S)[SH+]C[C-](S)C1O
0.0, 12.1 ± 0.6, 34.5 ± 0.6, 79.2 ± 0.6

CC(=O)N/C=N/C[SiH3] < CC(=O)/N=C/NC[SiH3] < C/C(O)=N\C=N\C[SiH3] < C=C(O)N/C=N/C[SiH3] < C=C([O-])/[NH+]=C\NC[SiH3]
0.0, 0.1 ± 0.6, 10.9 ± 0.6, 20.9 ± 0.6, 35.6 ± 0.6

C1COC2SNSC2=N1 < C1=C2SNSN2CCO1 < S=NSC1=NCCOC1 < SN1SC12COCC=N2 < C=C/N=C(\CO)SN=S < [SH+]=NSC1=COCC[N-]1
0.0, 11.4 ± 2.1, 17.5 ± 2.1, 22.2 ± 2.1, 27.9 ± 2.1, 45.8 ± 2.1

COC1=C(C)C/C1=C\C(C)=O < C=C(O)C#CC/C(C)=C/OC < COC1=C(C)CC1=C=C(C)O
0.0, 25.6 ± 0.4, 27.0 ± 0.4